Calculated reactions (gas phase, electronic energies; relative to separate molecules; closed-shell steps only)

**BrSOC1=CC1.C=CCNCS**
* SCN/C=C\C[C@H]1C[C@@H]1OSBr, activation energy 102 ± 4 kJ/mol
* C=CCNCSSBr.O=C1CC1, activation energy 127 ± 4 kJ/mol

---

**C=C=CCC1(C)COC1**
* C=C[C@H]1C[C@]2(C)CO[C@H]12, activation energy 211 ± 9 kJ/mol
* C=C=CCC(=C)C.C=O, activation energy 288 ± 9 kJ/mol
* C=C1C[C@]2(C)CO[C@H]1C2, activation energy 310 ± 9 kJ/mol
* C=C1CC1C1(C)COC1, activation energy 320 ± 2 kJ/mol

---

**CCC[C@H](N)[C@H](C)[C@@H](C)S**
* CC=S.CCCC(N)CC, activation energy 326 ± 3 kJ/mol
* CCC(C)S.CCCC=N, activation energy 421 ± 3 kJ/mol
* CCC.C[C@@H](S)[C@@H](C)C=N, activation energy 440 ± 3 kJ/mol